Ring closure (ring of 6), calculated barrier and reaction energy (electronic energies, gas phase)

(barrier, reaction energy; kJ/mol)
C/C(C#CN=O)=N/C=S | CC1=C=C(N=O)SC=N1 | 64 ± 3 | -58 ± 3
CC1N=C(N=C=C=S)C1=S | CC1C(=S)C2=NC#CSN21 | 164 ± 9 | 123 ± 9
C=C=C=C(SC)C(N)=C=N | CSC1=C(N)C(=N)CC#C1 | 164 ± 3 | -24 ± 3
C/C=C(Br)/C=N\C#N | CC1N=C=NC=C1Br | 183 ± 2 | 122 ± 2
CCC#CN=C=C=S | CCC1=C=NC#CS1 | 188 ± 9 | 149 ± 9